Calculated reactions, lowest barriers found (gas phase, no zero-point energy; products apart; closed-shell steps only)

{
 "reactant": "CNO[SiH2]C(N)CN",
 "reactions_kj_mol": [
  {
   "product": "CN[Si@@H](O)[C@H](N)CN",
   "barrier": 209,
   "reaction_energy": -289,
   "error": 2
  },
  {
   "product": "C=N.NCC(N)[SiH2]O",
   "barrier": 241,
   "reaction_energy": -104,
   "error": 2
  },
  {
   "product": "C=C(N)[SiH2]ONC.N",
   "barrier": 273,
   "reaction_energy": 24,
   "error": 2,
   "type": "loss of ammonia"
  },
  {
   "product": "CN.CNO[SiH2]C=N",
   "barrier": 293,
   "reaction_energy": 97,
   "error": 9,
   "type": "loss of methylamine"
  },
  {
   "product": "C[SiH2]C(N)CN.N=O",
   "barrier": 317,
   "reaction_energy": 200,
   "error": 9
  }
 ]
}

---

{
 "reactant": "CCC(C)(OC)OC=N",
 "reactions_kj_mol": [
  {
   "product": "C=C(CC)OC.NC=O",
   "barrier": 143,
   "reaction_energy": 10,
   "error": 3
  },
  {
   "product": "C=C(CC)OC.N=CO",
   "barrier": 172,
   "reaction_energy": 55,
   "error": 3
  },
  {
   "product": "C=C(CC)OC=N.CO",
   "barrier": 297,
   "reaction_energy": 92,
   "error": 3,
   "type": "loss of methanol"
  },
  {
   "product": "CCC(C)=O.CNC=O",
   "barrier": 302,
   "reaction_energy": -57,
   "error": 3
  },
  {
   "product": "C/C=C(\\C)OC=N.CO",
   "barrier": 304,
   "reaction_energy": 86,
   "error": 3,
   "type": "loss of methanol"
  },
  {
   "product": "CCC(C)=O.COC=N",
   "barrier": 335,
   "reaction_energy": 9,
   "error": 3
  }
 ]
}

---

{
 "reactant": "CC(=N)C(C)O[SiH2]N",
 "reactions_kj_mol": [
  {
   "product": "C[C@@H]1N[Si@@H](N)O[C@H]1C",
   "barrier": 174,
   "reaction_energy": -141,
   "error": 2
  },
  {
   "product": "C[C@@H]1O[SiH2]N[C@@]1(C)N",
   "barrier": 231,
   "reaction_energy": -11,
   "error": 2
  },
  {
   "product": "C=CC(C)=N.N[SiH2]O",
   "barrier": 287,
   "reaction_energy": 61,
   "error": 2
  },
  {
   "product": "C/C(N)=C(/C)O[SiH2]N",
   "barrier": 287,
   "reaction_energy": 17,
   "error": 2,
   "type": "[1,3] hydrogen shift"
  },
  {
   "product": "CC(=N)C(C)=O.N[SiH3]",
   "barrier": 297,
   "reaction_energy": 187,
   "error": 2
  },
  {
   "product": "C[C@@]1(N)C[C@H]1O[SiH2]N",
   "barrier": 301,
   "reaction_energy": 72,
   "error": 2
  },
  {
   "product": "C.CC(C#N)O[SiH2]N",
   "barrier": 420,
   "reaction_energy": 34,
   "error": 2,
   "type": "loss of methane"
  },
  {
   "product": "CC(=N)[C@@H](C)[Si@@H](N)O",
   "barrier": 427,
   "reaction_energy": -82,
   "error": 9
  }
 ]
}